Easiest reactions found, calculated (electronic energies, gas phase; reactants and products apart; closed-shell steps only)

reaction, barrier, reaction energy (eV)
CC1CCC(=S)[SiH2]1>>CC1CC=C(S)[SiH2]1  2.56 ± 0.02  -0.12 ± 0.02
CC1CCC(=S)[SiH2]1>>CC1CCC(S)=[SiH]1  2.61 ± 0.02  +0.91 ± 0.02
CC1CCC(=S)[SiH2]1>>CC1CC[SiH2]1.[C-]#[S+]  2.85 ± 0.02  +2.37 ± 0.02
Fc1nsos[nH]c1=S>>Fc1nsosnc1S  1.55 ± 0.03  +0.15 ± 0.03
Fc1nsos[nH]c1=S>>N=c1ssosnc1F  2.74 ± 0.09  -0.17 ± 0.03
C=C1[C@@H](NC)[C@@]1(C)OO>>CN/C=C(\CO)C(C)=O  0.50 ± 0.03  -4.36 ± 0.03
C=C1[C@@H](NC)[C@@]1(C)OO>>C=C(C(C)=O)C(O)NC  0.81 ± 0.03  -4.22 ± 0.03
CN(F)C=C=C=N>>CN1C(=C=N)C1F  1.87 ± 0.09  -1.12 ± 0.02
CN(F)C=C=C=N>>C/N=C/C(F)=C=N  2.03 ± 0.09  -2.07 ± 0.02
CN(F)C=C=C=N>>C=NC=C=C=N.F  2.06 ± 0.02  -1.29 ± 0.02
CN(F)C=C=C=N>>CN1C=C1C(=N)F  2.18 ± 0.09  -0.66 ± 0.02
CN(F)C=C=C=N>>C#CC=N.C=NF  2.20 ± 0.02  +0.49 ± 0.02
CN(F)C=C=C=N>>CN=C=C=C=N.F  2.52 ± 0.02  -1.66 ± 0.02
CN(F)C=C=C=N>>CN(F)/C=C/C#N  3.07 ± 0.02  -1.63 ± 0.02
CCN(P)C(=S)NO>>CCN(P)/C(S)=N\O  1.62 ± 0.03  +0.50 ± 0.02
CCN(P)C(=S)NO>>C=C.ON/C(S)=N\P  2.60 ± 0.02  +1.60 ± 0.02
CCN(P)C(=S)NO>>CCN(P)C(=N)SO  2.66 ± 0.09  -0.76 ± 0.02
CCN(P)C(=S)NO>>CC[NH+](P)/C([S-])=N\O  3.50 ± 0.02  +1.22 ± 0.02
CN1[C@@H]2C[C@@H]2C(=O)[C@@H]1F>>C=C1CN(C)C(F)C1=O  3.06 ± 0.09  -0.34 ± 0.03
CN1[C@@H]2C[C@@H]2C(=O)[C@@H]1F>>C[N+]1=CCCC([O-])=C1F  3.70 ± 0.03  +0.50 ± 0.03
CN1[C@@H]2C[C@@H]2C(=O)[C@@H]1F>>CN1C(F)=C(O)[C@H]2C[C@H]21  3.71 ± 0.03  +0.74 ± 0.03
CC1=C(CS)C(C(=N)N)O1>>CC1=C2CSC(N)(N)C2O1  1.11 ± 0.03  +0.26 ± 0.03
CC1=C(CS)C(C(=N)N)O1>>CC(=O)/C(=C/C(=N)N)CS  1.30 ± 0.03  -1.03 ± 0.03
CC1=C(CS)C(C(=N)N)O1>>CC(=O)/C(=C\C(=N)N)CS  1.34 ± 0.03  -0.91 ± 0.03
CC1=C(CS)C(C(=N)N)O1>>CC1OC=C1CS.N#CN  2.71 ± 0.03  +1.07 ± 0.03
CC1=C(CS)C(C(=N)N)O1>>CC1=C(CS)C(C#N)O1.N  2.87 ± 0.03  +0.68 ± 0.03
CC1=C(CS)C(C(=N)N)O1>>CC1OC=C1CS.N=C=N  3.17 ± 0.03  +1.22 ± 0.03
CC1=NCC(Br)=C1C>>CC1=C(C)C(Br)C=N1  1.56 ± 0.02  +0.22 ± 0.02
CC1=NCC(Br)=C1C>>Cc1[nH]cc(Br)c1C  1.68 ± 0.02  -0.35 ± 0.02
CC1=NCC(Br)=C1C>>C=C1NCC(Br)=C1C  3.16 ± 0.02  +0.36 ± 0.02
CC1=NCC(Br)=C1C>>C=C=NC/C(Br)=C/C  4.40 ± 0.02  +1.62 ± 0.02
CC(C)(C)C(=C=C=O)CN>>C=N.CC(C)(C)C#CC=O  2.36 ± 0.03  +1.11 ± 0.03
CC(C)(C)C(=C=C=O)CN>>CC(C)(C)C1=CC(=O)NC1  2.99 ± 0.03  -2.19 ± 0.03
CC(C)(C)C(=C=C=O)CN>>C=C(C)C.NCC=C=C=O  3.18 ± 0.09  +1.15 ± 0.03
CC(C)(C)C(=C=C=O)CN>>CC(=C=O)C(CN)=C(C)C  3.72 ± 0.03  -0.42 ± 0.03
CC(C)(C)C(=C=C=O)CN>>CC(C)(C)C1=C(C=O)NC1  4.21 ± 0.09  -0.03 ± 0.03
CC(C)(C)C(=C=C=O)CN>>CC1(C)CC(=O)C=C1CN  4.29 ± 0.03  -1.66 ± 0.03
C/C=C\CCCl.O=C=NC(=O)F>>C=CC(CCCl)/C(O)=N\C(=O)F  1.45 ± 0.04  -0.39 ± 0.04
C/C=C\CCCl.O=C=NC(=O)F>>C/C=C\C(CCl)C(=O)/N=C(\O)F  2.20 ± 0.04  -0.45 ± 0.04
C/C=C\CCCl.O=C=NC(=O)F>>CC(/C=C/CCl)C(=O)F.N=C=O  2.34 ± 0.04  -0.29 ± 0.04
C/C=C\CCCl.O=C=NC(=O)F>>C[C@@H](OC#N)[C@H](CCCl)C(=O)F  2.41 ± 0.04  +0.10 ± 0.04
CNC(P)CN.O=C(Br)CP>>Br.CN(C(=O)CP)C(P)CN  0.37 ± 0.03  -0.36 ± 0.04
C=C(C)C(F)(CC)CF>>C=C(C)/C(=C\F)CC.F  2.64 ± 0.03  +0.58 ± 0.03
C=C(C)C(F)(CC)CF>>C=C.CC(C)=C(F)CF  2.73 ± 0.03  +1.22 ± 0.03
C=C(C)C(F)(CC)CF>>CC/C(CF)=C(/C)CF  2.98 ± 0.03  +0.26 ± 0.03
C=C(C)C(F)(CC)CF>>C=C(C)CC(F)(F)CC  3.66 ± 0.03  -0.45 ± 0.03